Isomers by computed energy, kcal/mol (gas phase, electronic energies; best shapes found; machine-learned potential, ±0.6 kcal/mol)

CC1=CC(N)=NP(C)O1  0.0
CC1=C=C(N)NP(C)O1  42.7
CC#C/C(N)=[NH+]\P(C)[O-]  48.7

C/C=C1\[C]SC(C)BC1  0.0
C[C@H]1C2=C1S[C@H](C)BC2  0.4
BCC1=C(SC=C)C1C  22.5